Loss of hydrogen chloride, calculated (gas phase, electronic energies; products apart; closed-shell steps only; machine-learned potential, ±0.5 kcal/mol)

(reaction energy, barrier; kcal/mol)
- CC(CCl)CC=N → C=C(C)CC=N.Cl: +18, 62
- OCC(CF)CCl → C=C(CO)CF.Cl: +19, 63
- C/C=C(/CC)C(F)(Cl)CS → C=C/C(CC)=C(\F)CS.Cl: +15, 44
- C[C@@H]1C[C@H]1[C@@H](N)Cl → CC1C=CNC1.Cl: +4, 72
- CC1=CC(Cl)(OP)O1 → C=C1C=C(OP)O1.Cl: +21, 41
- CC(C)(Cl)CCl → C=C(C)CCl.Cl: +21, 54